Isomers by computed energy, kcal/mol (gas phase, no zero-point energy; best shapes found; machine-learned potential, ±0.6 kcal/mol)

NC(=S)CCCCO < N[C@@]1(S)CCC[C@@H]1O < CCCC(N)(S)C=O < [NH3+][C@@]1([S-])CCC[C@@H]1O
0.0, 1.6, 9.1, 15.3

N/C(=C\F)[SiH2]S < N=C(S)[SiH2]CF < N[C@@]1(S)[SiH2][C@@H]1F
0.0, 24.4, 46.2

COC1(C)C=C(C)CC1=O < C=C1OC(C)=CC1(C)OC < C=C=CC(C)(OC)C(C)=O
0.0, 15.5, 31.3

N#CCCCC(=O)F < CCC(C#N)C(=O)F < N#C[C@@H]1CC[C@]1(O)F
0.0, 6.3, 24.0